Loss of formaldehyde, calculated barrier and reaction energy (gas phase, no zero-point energy; products apart; closed-shell steps only; machine-learned potential)

barrier, reaction energy in kJ/mol
C=NC(Cl)(C[SiH3])OC → C/N=C(\Cl)C[SiH3].C=O: 190 ± 2, 36 ± 2
OCOC(O)CF → C=O.OC(O)CF: 211 ± 2, 69 ± 2
COC1(C=S)CO1 → C=O.S/C=C1\CO1: 213 ± 2, 97 ± 2
CCBC(C)NOCO → C=O.CCBC(C)NO: 217 ± 3, 79 ± 3
C#CCOP(OC)OC → C#CCOPOC.C=O: 297 ± 3, 178 ± 3
COCSN=C=C(C)CN → C=O.CSN=C=C(C)CN: 324 ± 3, 39 ± 3
NCC1(CO)COC1=O → C=O.NCC1COC1=O: 396 ± 3, 86 ± 3
COc1ccc(C(N)(O)CCO)cc1 → C=O.COc1ccc(C(C)(N)O)cc1: 403 ± 4, 84 ± 4
CCC(C)(F)CO → C=O.CCC(C)F: 413 ± 2, 93 ± 2
C[C@H](OCCO)[C@H](N)Cl → C=O.CO[C@@H](C)[C@H](N)Cl: 438 ± 3, 91 ± 3